Calculated relative energies of isomers, kcal/mol (electronic energies, gas phase; best shapes found; from a machine-learned potential, ±0.6 kcal/mol)

isomer,energy
CCSSC(C)(C)Cl,0.0
CCSSC(C)CCl,1.7
CCSC(C)(C)SCl,8.9

---

isomer,energy
CC1CCC(C)(C)N1C,0.0
C=C(C)N(C)C(C)CC,15.2
[CH-]=C(C)[NH+](C)C(C)CC,79.4

---

isomer,energy
C=C([SiH3])C(C)(Cl)CC,0.0
C=C([SiH3])CCC(C)Cl,0.1
C[C@@]1([SiH3])CC[C@@]1(C)Cl,3.2

---

isomer,energy
COC1CN[SiH2]1,0.0
CO/C([SiH3])=C/N,11.9
COC([SiH3])C=N,13.4
COC([SiH2-])C=[NH2+],37.5